Calculated start, saddle point and product (electronic energies, gas phase; ±0.7 kcal/mol)

CN1CC1(C)OC(=O)P → C/N=C(\C)COC(=O)P

Start (Å)
C 0.19 1.77 -1.96
N 0.02 0.42 -1.44
C 1.20 -0.24 -0.85
C 0.06 0.21 -0.02
C 0.14 1.31 0.98
O -0.92 -0.77 0.35
C -0.53 -1.66 1.28
O 0.55 -1.68 1.82
P -1.93 -2.80 1.74
H 0.47 1.69 -3.00
H -0.75 2.30 -1.89
H 0.97 2.34 -1.44
H 2.11 0.34 -0.76
H 1.31 -1.28 -1.09
H -0.82 1.81 1.08
H 0.43 0.90 1.94
H 0.89 2.05 0.69
H -1.12 -3.95 1.71
H -2.43 -2.95 0.43

Saddle point (Å), 46.6 kcal/mol above the start
C 0.09 1.83 -2.08
N 0.27 0.49 -1.55
C 1.36 -0.54 -0.25
C 0.23 0.33 -0.22
C 0.12 1.44 0.78
O -1.09 -0.71 0.40
C -0.55 -1.63 1.10
O 0.67 -1.74 1.33
P -1.73 -2.81 1.93
H 0.28 1.81 -3.15
H -0.94 2.15 -1.92
H 0.75 2.57 -1.62
H 2.30 -0.22 0.18
H 1.33 -1.39 -0.91
H -0.83 1.95 0.68
H 0.21 1.05 1.79
H 0.92 2.17 0.61
H -0.96 -3.96 1.66
H -2.58 -2.96 0.81

Product (Å), -14.5 kcal/mol from the start
C 0.50 2.30 -1.91
N 0.79 0.89 -1.68
C 1.00 -1.01 -0.31
C 0.64 0.45 -0.50
C 0.19 1.25 0.70
O -1.63 -1.33 -0.23
C -1.00 -1.73 0.71
O 0.34 -1.63 0.81
P -1.72 -2.43 2.26
H 0.65 2.52 -2.97
H -0.53 2.54 -1.65
H 1.16 2.94 -1.33
H 2.06 -1.11 -0.07
H 0.77 -1.55 -1.22
H -0.86 1.52 0.59
H 0.31 0.69 1.62
H 0.76 2.17 0.77
H -0.84 -3.52 2.37
H -2.74 -3.14 1.60

Changing bonds at start, saddle and product (Å; atoms numbered as listed): N2-C3 1.47, 1.98, 2.35; C4-O6 1.43, 1.79, 2.89; C3-O8 3.10, 2.09, 1.44


C/C(=C(/N)Br)C1OCCO1 → Br.CC(=C=N)C1OCCO1 (loss of hydrogen bromide)

Start (Å)
C -0.26 -2.19 -0.54
C -0.54 -0.85 0.08
C -0.78 -0.65 1.39
N -0.99 0.54 2.06
Br -0.76 -2.11 2.61
C -0.58 0.27 -0.95
O -0.60 1.57 -0.41
C 0.77 1.95 -0.22
C 1.56 0.90 -1.00
O 0.57 0.23 -1.76
H -0.56 -3.00 0.11
H 0.80 -2.30 -0.77
H -0.80 -2.28 -1.48
H -1.60 0.45 2.86
H -1.25 1.30 1.44
H -1.44 0.16 -1.60
H 1.01 1.94 0.85
H 0.89 2.96 -0.61
H 2.06 0.20 -0.32
H 2.28 1.33 -1.69

Saddle point (Å), 34.0 kcal/mol above the start
C -0.73 -2.10 -0.53
C -0.86 -0.65 -0.19
C -1.22 -0.24 0.99
N -1.80 0.45 1.88
Br 0.27 -1.36 2.94
C -0.32 0.40 -1.17
O -0.17 1.65 -0.58
C 1.14 1.62 0.01
C 1.93 0.85 -1.04
O 0.95 -0.02 -1.62
H -1.29 -2.72 0.16
H 0.33 -2.37 -0.46
H -1.07 -2.28 -1.55
H -1.32 0.47 2.79
H -2.74 0.79 1.76
H -1.00 0.49 -2.02
H 1.13 1.09 0.96
H 1.47 2.65 0.14
H 2.72 0.24 -0.61
H 2.33 1.50 -1.81

Product (Å), 18.1 kcal/mol from the start
C -1.10 -2.02 -0.88
C -0.97 -0.62 -0.36
C -1.45 -0.24 0.79
N -1.75 0.10 1.94
Br 0.94 -0.30 3.81
C -0.28 0.40 -1.24
O -0.15 1.65 -0.62
C 1.11 1.60 0.05
C 1.96 0.80 -0.92
O 1.02 -0.06 -1.56
H -1.62 -2.66 -0.18
H -0.10 -2.43 -1.06
H -1.63 -2.03 -1.83
H -0.32 -0.11 3.12
H -2.69 0.47 2.06
H -0.85 0.54 -2.17
H 1.02 1.11 1.02
H 1.46 2.62 0.18
H 2.71 0.18 -0.42
H 2.44 1.43 -1.67

Bond lengths, start to saddle to product (Å; atoms in order): C3-Br5 1.90, 2.70, 3.85; N4-H14 1.01, 1.02, 1.87; Br5-H14 2.70, 2.43, 1.45